Isomers, calculated energies in kcal/mol (gas phase, no zero-point energy; best shapes found; machine-learned potential)

N=C(O)C/C=C\C=O < O=C1CC=CCON1 < OC1=NOCC=CC1 < C=CCCON=C=O < C=CCCC(=O)N=O
0.0, 28.6 ± 0.6, 36.4 ± 0.6, 52.4 ± 0.6, 58.1 ± 2.1

C=C/C=C/C(F)=C(/C)C(=O)Br < C=C/C=C\C(F)=C(\C)C(=O)Br < C/C(C(=O)Br)=C(\F)C1C=CC1 < C[C@H](C(=O)Br)[C@@]1(F)[C@H]2C=C[C@H]21
0.0, 3.2 ± 0.8, 15.8 ± 0.8, 36.1 ± 0.8